Isomers by computed energy, kcal/mol (gas phase, no zero-point energy; best shapes found; machine-learned potential, ±0.6 kcal/mol)

C=C1CCCCN1CO < C=CCC/C(C)=N/CO < C=CC/C=C(\C)NCO
0.0, 14.5, 17.8

---

N[C@@H]1NC[C@H]2C[C@H]21 < C=C(C=N)CCN < N/C=C\C/C=C/N < N=C[C@@H]1C[C@@H]1CN < N=C=CCCCN < C[C@@H](C=N)[C@H]1CN1 < N/C=C1\CC1CN < N=CC1C[C-]1C[NH3+]
0.0, 2.0, 2.7, 10.3, 12.3, 14.5, 23.1, 79.2

---

CC(=O)OC(N)=O < CC(=O)C1(N)OO1 < CC(=O)C(=[NH2+])O[O-] < C=C(O)C1(N)OO1
0.0, 92.5, 100.7, 105.3

---

CC[C@@H]1CC(C)=N[C@@H]1NC < CCC(/C=N/C)CC(C)=N < CC/C(=C\NC)CC(C)=N < C=C(N)CC(/C=N/C)CC
0.0, 10.2, 15.5, 16.1

---

CB1[C@@H](C)O[C@@H](C)N1C < C[BH-]1C(C)OC(C)=[N+]1C < C=CB(C)N(C)C(C)O < C=[N+]1[BH-](C)C(C)OC1C
0.0, 12.3, 13.8, 34.4

---

C[C@@H]1N(N)SC[C@@]1(O)P < C[C@@H]1P[C@@]1(O)CSNN < C=CC(O)(P)CSNN
0.0, 10.8, 15.0